[1,2] shift of a group, calculated reaction energy (gas phase, electronic energies; closed-shell steps only; machine-learned potential, ±0.6 kcal/mol)

(reaction energy; kcal/mol)
CC(C)CC(=O)C(=N)O → CC(C)CC(=O)N[C]O: 25.2
[N-]=[N+]=C[N+](=O)[O-] → [N-]=[N+]=CON=O: 6.9
C=C([SiH3])SCCPCO → C=C([SiH3])SCC[PH](=C)O: -2.1
CCC(=O)OCON → CCC(=O)OC[NH2+][O-]: 18.1
CC(=N)[SiH2]C(=O)F → CC(=N)[SiH2]O[C]F: 22.5
C[C@]1(N)C[C@H]2OC1=C(N)C2=O → C[C@]1(N)C[C@H]2O[C][C@]1(N)C2=O: 9.5